Isomers, calculated energies in kcal/mol (gas phase, no zero-point energy; best shapes found; from a machine-learned potential, ±0.6 kcal/mol)

isomer,energy
CC(=O)/N=C(\C)F,0.0
CC1=NCC(F)O1,0.4
CC1=NC(F)CO1,3.9
CC1(F)N=CCO1,7.1
CC(=O)/N=C\CF,15.6
C=C1NC(F)CO1,16.4
C/C=N/C(F)C=O,22.9

---

isomer,energy
CC1=C([S-])[NH2+]C=C1C(C)(C)N,0.0
CC(=C=S)/C(=C\N)C(C)(C)N,1.4
C/C(C=S)=C(/C=N)C(C)(C)N,3.2
C[C@@H]1C(=S)[C@]1(C=N)C(C)(C)N,15.3
CC(C)(N)/C(CN)=C1/CC1=S,28.8

---

isomer,energy
NC1C=CCCC1,0.0
C1CC[C@H]2N[C@H]2C1,11.3
CCC/C=C\C=N,13.9
C=CCCCC=N,17.2
C=CCC/C=C\N,18.6
C=CCC/C=C/N,19.1
C=CCC(N)C=C,21.6
[NH3+]C1[C-]=CCCC1,72.1

---

isomer,energy
N=C(Cl)C(Cl)CC=O,0.0
ClC1=NOCCC1Cl,32.5
C=CC(Cl)/C(Cl)=N\O,43.6
CC/C(Cl)=C(/Cl)N=O,55.5
C=C[C@@H](Cl)[C@@H](Cl)N=O,58.6
C=C[C@@H](Cl)[C@H](Cl)N=O,59.2

---

isomer,energy
O=C1CCC=C=C(Cl)C1,0.0
C=C1CCC(C#CCl)O1,16.1
C#CCCC(O)C#CCl,42.2

---

isomer,energy
C=NC(CC=N)C(C)=O,0.0
C=CN1CNC=C(C)O1,38.4
C=CNO/C(C)=C\N=C,53.2
[CH2-]/[NH+]=C/C1(C)CC=NO1,54.0